Calculated reaction energies (gas phase, no zero-point energy; reactants and products apart; closed-shell steps only; from a machine-learned potential)

product, reaction energy (kcal/mol)

Reactions of C=CCC(=N)O.C=Cc1nosc1=O
N=C(O)CC1CC=C2C(=O)SON2C1	-22 ± 1  ([4+2] cycloaddition)
C=C=C1C(=O)SON1CCCC(=N)O	+14 ± 1  (addition)

---

Reactions of C[Si@H]1NCS[C@@H]1O
C=[NH+][Si@H](C)[C@@H](O)[S-]	+36 ± 1  (ring opening)
C[SiH](C=O)NCS	+13 ± 1
C[Si]1(CO)NCS1	-10 ± 1
C[Si]1=CSCN1.O	+36 ± 1  (loss of water)

---

Reactions of N=C(OCO)/C(F)=C/O
C=O.NC(=O)/C(F)=C/O	+3 ± 1  (loss of formaldehyde)
C=O.N=C(O)/C(F)=C/O	+18 ± 1  (loss of formaldehyde)
N/C(OCO)=C(\F)C=O	0 ± 1  ([1,5] hydrogen shift)

---

Reactions of CNC1(C)NC=NO1
CN.Cc1ncno1	-2 ± 1  (loss of methylamine)
CN/C(C)=N/C=N\O	+3 ± 1
C/N=C(\C)NCN=O	+25 ± 1
C/N=C(/C)O/N=C\N	+9 ± 1

---

Reactions of C=C=C(CC(=O)C=N)[SiH2]F
C=C(C=N)OCC#C[SiH2]F	+16 ± 1  ([3,3] sigmatropic shift)
C=C(/C=C\C(=O)C=N)[SiH2]F	-11 ± 1
C=C=C(/C=C(\O)C=N)[SiH2]F	+5 ± 1  ([1,3] hydrogen shift)

---

Reactions of C[C@H]1NN(C)C[C@@H]1O
C[C-]1N[NH+](C)CC1O	+66 ± 1  (hydrogen shift)
CC1=CCN(C)N1.O	+10 ± 1  (loss of water)
C=NC[C@H](O)[C@@H](C)N	-13 ± 1
CCNN(C)CC=O	+10 ± 1

---

Reactions of CON=C=C1OC(S)=CC1C
C=O.C[C@H]1C=C(S)O[C@@H]1C#N	-46 ± 1  (loss of formaldehyde)
C=O.C[C@H]1C=C(S)O[C@H]1C#N	-47 ± 1  (loss of formaldehyde)
CON=C=C(O)C(C)C=C=S	+10 ± 1
CON=C=C1[C@H](C(=O)S)[C@@H]1C	+5 ± 1  ([1,3] shift of a group)
CO[N+]#C[C@H]1OC([S-])=C[C@H]1C	+32 ± 2  ([1,4] hydrogen shift)

---

Reactions of C=NOC(O)CCC
CCCC=O.CN=O	+28 ± 1
CC/C=C/O.CN=O	+36 ± 1